Computed activation energies (gas phase, no zero-point energy; closed-shell steps only)

Start: C=C(C)/N=C(/CC)C(=N)F

| product | barrier (kcal/mol) |
|---|---|
| CCC1=C(F)NCC(C)=N1 | 30.3 ± 0.7 |
| CCC1(C(=N)F)CC(C)=N1 | 32.9 ± 0.7 |
| C=C1CC(N)(F)C(CC)=N1 | 51.8 ± 0.7 |
| CCC(=C=N)/N=C(/C)CF | 62.0 ± 0.7 |

Start: C=C(CC)C(F)CON

| product | barrier (kcal/mol) |
|---|---|
| C=C(/C=C/ON)CC.F | 64.3 ± 0.6 |
| CC1(C(F)CON)CC1 | 84.1 ± 2.1 |

Start: S[C@H]1CN=C[C@H]1Cl

| product | barrier (kcal/mol) |
|---|---|
| Cl.SC1C=CN=C1 | 48.2 ± 0.5 |
| Cl[C@@H]1[C@H]2NC[C@@H]1S2 | 56.6 ± 0.5 |
| [C-]#[N+]CC(S)CCl | 76.9 ± 0.5 |
| S[C@@H]1C[C@H](Cl)C=N1 | 96.9 ± 2.1 |

Start: CP[C@]1(C)O[C@H]1CO

| product | barrier (kcal/mol) |
|---|---|
| C/P=C(\C)C(O)CO | 48.9 ± 0.6 |

Start: F/C(Cl)=N\CN1CCNC1

| product | barrier (kcal/mol) |
|---|---|
| C1=NCCN1.C=NC(F)Cl | 34.3 ± 0.7 |
| C1=NCNC1.C=NC(F)Cl | 47.0 ± 0.7 |
| C=NCCNC/N=C(\F)Cl | 64.6 ± 0.7 |
| C=NCN(C)C/N=C(\F)Cl | 104.4 ± 0.7 |

Start: C=C=C(C)[C@]1(C)C[C@@H]1CC

| product | barrier (kcal/mol) |
|---|---|
| C=C=C(C)/C(C)=C(/C)CC | 71.8 ± 0.4 |
| CC#CC.CCC1C=C1C | 72.9 ± 0.4 |